Isomers by computed energy, kcal/mol (electronic energies, gas phase; best shapes found; ±0.6 kcal/mol)

| isomer | energy |
|---|---|
| CC(/C=C/C=N)=C(\F)Br | 0.0 |
| C[C@]12C[C@H](C=N1)[C@]2(F)Br | 7.5 |
| CC1=C[C@H](C=N)[C@]1(F)Br | 7.9 |
| C[C@H]1[C@@H]2N=C[C@@H]2[C@]1(F)Br | 18.4 |

---

| isomer | energy |
|---|---|
| CC(C)[C@]1(C)S[C@H]1C=S | 0.0 |
| CC(C)[C@H]1C[C@H](C=S)S1 | 3.1 |
| C=C(S/C=C\S)C(C)C | 7.6 |

---

| isomer | energy |
|---|---|
| CCC(C)(S)C(C)=O | 0.0 |
| CC(=O)C(C)(C)CS | 0.9 |
| CC1(C)[C@H](S)[C@]1(C)O | 20.5 |

---

| isomer | energy |
|---|---|
| CCCOC(=O)CC | 0.0 |
| CCCCC(=O)OC | 2.5 |
| C=C(OC)OCCC | 37.2 |